Computed reactions, easiest found (electronic energies, gas phase; relative to separate molecules; ±0.8 kcal/mol)

Reactant: C=CO/N=C\S.CC(=O)CSO
Product: C=CON(C=S)C(C)(O)CSO
Barrier: 28.6 kcal/mol
Reaction energy: -4.7 kcal/mol

Reactant: C=CO/N=C\S.CC(=O)CSO
Product: CC(=O)CSOC(C)O/N=C\S
Barrier: 41.3 kcal/mol
Reaction energy: -22.4 kcal/mol

Reactant: C=CO/N=C\S.CC(=O)CSO
Product: C=CONC(S)OC(=C)CSO
Barrier: 42.4 kcal/mol
Reaction energy: +11.8 kcal/mol